[1,4] hydrogen shift, calculated (electronic energies, gas phase; closed-shell steps only; machine-learned potential)

barrier in kcal/mol
CC[C@]1(F)NCC[C@]1(F)S → CC[C@]1(F)[NH2+]CC[C@]1(F)[S-]: 22.5 ± 0.7
CO/C(SC)=C(\N)O → CO/C([SH+]C)=C(\N)[O-]: 31.1 ± 0.6
CN(N)C#CC1C=CSC1 → C[N+](=N)/[C-]=C/C1C=CSC1: 59.5 ± 0.7
NN/C=N/C(N)=C=S → N=C([C]S)/N=C/NN: 44.3 ± 0.6
C#CN(N)C1COC1=N → C=[C-][N+](=N)C1COC1=N: 64.5 ± 0.7
C=C1OP[C@@]2(P)C[C@]1(F)C2 → CC1=[O+][P-][C@@]2(P)C[C@]1(F)C2: 63.4 ± 2.1